Calculated reactions, lowest barriers found (electronic energies, gas phase; reactants and products apart; closed-shell steps only)

reaction, barrier, reaction energy (kcal/mol)
C/C(F)=C(\F)Br.NC/C=C\ON -> C[C@@](F)([C@H](F)Br)[C@H](/C=C/N)ON | 39.0 ± 0.9 | -35.6 ± 0.8
C#C[C@@H]1CO[C@]1(C)C(=O)[SiH3] -> C/C1=C(\[SiH3])OC=C=CCO1 | 41.5 ± 0.7 | +6.8 ± 0.7
C#C[C@@H]1CO[C@]1(C)C(=O)[SiH3] -> C#CC(CO[SiH3])C(C)=C=O | 45.8 ± 0.7 | -28.4 ± 0.7
C#C[C@@H]1CO[C@]1(C)C(=O)[SiH3] -> C/C1=C(/[SiH3])OC=C=CCO1 | 47.1 ± 0.8 | +25.3 ± 0.7
C#C[C@@H]1CO[C@]1(C)C(=O)[SiH3] -> C#CC=C.CC(=O)C(=O)[SiH3] | 61.0 ± 0.7 | +4.6 ± 0.7
C#C[C@@H]1CO[C@]1(C)C(=O)[SiH3] -> C#C[C@@H]1CO[C@]1(C)C(O)=[SiH2] | 61.4 ± 0.7 | +25.9 ± 0.7
C#C[C@@H]1CO[C@]1(C)C(=O)[SiH3] -> C#C/C=C(/C)C(=O)[SiH3].C=O | 66.2 ± 0.7 | +10.0 ± 0.7
C=C(C)CN=O.CC[SiH2][SiH3] -> CC[Si@@H]([SiH3])C[C@@H](C)CN=O | 53.2 ± 0.7 | -29.1 ± 0.7
C=C(C)CN=O.CC[SiH2][SiH3] -> CC[SiH]([SiH3])C(C)(C)CN=O | 58.5 ± 0.7 | -29.3 ± 0.7
C=C(C)CN=O.CC[SiH2][SiH3] -> CC[SiH2][SiH2]C(C)(C)CN=O | 59.4 ± 0.7 | -28.0 ± 0.7
C[SiH]1CCC1.ON=C=C=C=S -> C[Si]1(SC#C/C=N/O)CCC1 | 22.3 ± 0.8 | -53.8 ± 0.8
C[SiH]1CCC1.ON=C=C=C=S -> C[Si]1(N(O)C#CC=S)CCC1 | 36.6 ± 0.8 | -36.4 ± 0.8
C[SiH]1CCC1.ON=C=C=C=S -> C[Si@H]1C[C@H]([C@@H]2SC2=C=NO)C1 | 52.0 ± 2.2 | -20.6 ± 0.8
CC1(C)C[SiH2]N[SiH2]C(N)(Br)O1 -> CC1(C)C[SiH2]N[Si@@H]([C@@H](N)Br)O1 | 22.1 ± 0.8 | -48.6 ± 0.8
CC1(C)C[SiH2]N[SiH2]C(N)(Br)O1 -> CC(C)(O)C[SiH2]N[SiH2]C(=N)Br | 51.6 ± 0.8 | +0.7 ± 0.8
CC1(C)C[SiH2]N[SiH2]C(N)(Br)O1 -> CC1(C)C[SiH2]N[SiH-]C([NH3+])(Br)O1 | 56.9 ± 0.8 | +48.0 ± 0.8
CC1(C)C[SiH2]N[SiH2]C(N)(Br)O1 -> CC(C)(O)C[SiH2]N/[SiH]=C(\N)Br | 64.9 ± 0.8 | +27.0 ± 0.8
CC1(C)C[SiH2]N[SiH2]C(N)(Br)O1 -> C[C@@]12C[SiH2]N[Si@@H](C1)[C@@](N)(Br)O2.[H][H] | 71.3 ± 0.8 | +7.4 ± 0.8
CN(C)C1CO1.[CH2-][S+](C)C -> CN(C)C([O-])CC[S+](C)C | 22.2 ± 0.7 | -32.7 ± 0.7
CC[C@@H]1[C@@H](C)[C@]1(C)CO -> CCC(CC)C1(C)CO1 | 69.8 ± 0.4 | +2.7 ± 0.4
CC[C@@H]1[C@@H](C)[C@]1(C)CO -> CCC(CC)/C(C)=C/O | 71.1 ± 0.4 | -7.0 ± 0.4
CC[C@@H]1[C@@H](C)[C@]1(C)CO -> C=C(CO)C(C)CCC | 78.5 ± 0.4 | -3.3 ± 0.4
CC[C@@H]1[C@@H](C)[C@]1(C)CO -> C=CC(C)(CO)CCC | 82.0 ± 2.0 | -2.9 ± 0.4
CC[C@@H]1[C@@H](C)[C@]1(C)CO -> CC[C@@H]1[C@@H](C)C[C@]1(C)O | 85.5 ± 0.4 | -7.6 ± 0.4
C#CN(C)CC(=C)C(O)O -> CN1[C][C@@H]2C[C@]2(C(O)O)C1 | 26.9 ± 0.7 | -8.0 ± 0.7
C#CN(C)CC(=C)C(O)O -> C#CN(C)CC(=C)C=O.O | 43.2 ± 0.7 | +6.6 ± 0.7
C#CN(C)CC(=C)C(O)O -> C#CN(C)CC=C.O=CO | 80.8 ± 0.7 | +2.2 ± 0.7
C#CC(=O)C=O.N/C(Br)=C(\O)Cl -> C#C[C@@](O)(C=O)[C@@](N)(Br)C(=O)Cl | 9.1 ± 0.9 | -35.9 ± 0.8
C#CC(=O)C=O.N/C(Br)=C(\O)Cl -> C=C(C(=O)C=O)C(N)(Br)C(=O)Cl | 24.2 ± 0.8 | -57.8 ± 0.8
C/C=C/CC=O.C/C=N/C=C=S -> C/C=C/C[C@@H]1OC(=S)C=N[C@@H]1C | 24.9 ± 2.2 | -42.9 ± 0.8
C=N[C@@H](C)[C@H](C)CCl -> C/C=N/C.C=CCCl | 57.5 ± 0.6 | +24.9 ± 0.6
C=N[C@@H](C)[C@H](C)CCl -> C/C=C/Cl.C/C=N/C | 59.3 ± 0.6 | +23.2 ± 0.6
C=N[C@@H](C)[C@H](C)CCl -> C/C=C\Cl.C/C=N/C | 59.3 ± 0.6 | +22.6 ± 0.6
CC1=C=[S+][C-]=C1C.FSCCBr -> CC1=C(C)C(F)(SCCBr)S[C]1 | 24.6 ± 1.0 | -65.5 ± 0.9
CC1=C=[S+][C-]=C1C.FSCCBr -> CC1=C(C)[C@@]2([C@H](CBr)SF)S[C@@H]12 | 42.8 ± 0.8 | -62.0 ± 0.9